Calculated reactions (gas phase, no zero-point energy; relative to separate molecules; closed-shell steps only)

{
  "reactant": "C=CC=C.N#CCCC(=O)Cl",
  "reactions_kcal_mol": [
    {
      "product": "N#CCCC1(Cl)CC=CCO1",
      "barrier": 30,
      "error": 1,
      "type": "[4+2] cycloaddition"
    },
    {
      "product": "O=C(Cl)CCC1=NCC=CC1",
      "barrier": 30,
      "error": 1,
      "type": "[4+2] cycloaddition"
    },
    {
      "product": "C=CC(C)N=C=CCC(=O)Cl",
      "barrier": 43,
      "error": 1,
      "type": "addition"
    },
    {
      "product": "C=CCCO/C(Cl)=C\\CC#N",
      "barrier": 47,
      "error": 1,
      "type": "addition"
    }
  ]
}

* * *

{
  "reactant": "C=CC=C.O=C(Cl)CC(F)F",
  "reactions_kcal_mol": [
    {
      "product": "FC(F)CC1(Cl)CC=CCO1",
      "barrier": 29,
      "error": 1,
      "type": "[4+2] cycloaddition"
    },
    {
      "product": "C=CC(C)O/C(Cl)=C\\C(F)F",
      "barrier": 40,
      "error": 1,
      "type": "addition"
    },
    {
      "product": "C=CCCO/C(Cl)=C/C(F)F",
      "barrier": 46,
      "error": 1,
      "type": "addition"
    },
    {
      "product": "C=C=CCC(O)(Cl)CC(F)F",
      "barrier": 48,
      "error": 1,
      "type": "addition"
    },
    {
      "product": "C=CCCO/C(Cl)=C\\C(F)F",
      "barrier": 48,
      "error": 1,
      "type": "addition"
    },
    {
      "product": "C/C=C\\CC(C(=O)Cl)C(F)F",
      "barrier": 49,
      "error": 1,
      "type": "addition"
    },
    {
      "product": "C=C[C@H](C)[C@@H](C(=O)Cl)C(F)F",
      "barrier": 53,
      "error": 2,
      "type": "addition"
    }
  ]
}

* * *

{
  "reactant": "C=CC=C.O=C(Cl)COC(F)(F)F",
  "reactions_kcal_mol": [
    {
      "product": "C=CC(Cl)CC(=O)COC(F)(F)F",
      "barrier": 33,
      "error": 1
    },
    {
      "product": "C=CC(C)O/C(Cl)=C\\OC(F)(F)F",
      "barrier": 39,
      "error": 1,
      "type": "addition"
    },
    {
      "product": "C=C=CCC(O)(Cl)COC(F)(F)F",
      "barrier": 42,
      "error": 1,
      "type": "addition"
    },
    {
      "product": "C=C/C=C/C(=O)COC(F)(F)F.Cl",
      "barrier": 44,
      "error": 1
    },
    {
      "product": "C=CCCO/C(Cl)=C\\OC(F)(F)F",
      "barrier": 47,
      "error": 1,
      "type": "addition"
    }
  ]
}

* * *

{
  "reactant": "C=CC=C.Cc1ccc(CC(=O)Cl)cc1",
  "reactions_kcal_mol": [
    {
      "product": "C=C[C@H]1C[C@H]2C=C(C)[C@@H]1C=C2CC(=O)Cl",
      "barrier": 34,
      "error": 1,
      "type": "[4+2] cycloaddition"
    },
    {
      "product": "CC1=C[C@H]2CC=CC[C@@]2(CC(=O)Cl)C=C1",
      "barrier": 37,
      "error": 1,
      "type": "[4+2] cycloaddition"
    },
    {
      "product": "C=C=CC[C@H]1C=C(CC(=O)Cl)C=C[C@@H]1C",
      "barrier": 63,
      "error": 1,
      "type": "addition"
    }
  ]
}

* * *

{
  "reactant": "C=CC=C.O=C(Cl)CC(F)(F)F",
  "reactions_kcal_mol": [
    {
      "product": "FC(F)(F)CC1(Cl)CC=CCO1",
      "barrier": 30,
      "error": 1,
      "type": "[4+2] cycloaddition"
    },
    {
      "product": "C=CC(C)O/C(Cl)=C\\C(F)(F)F",
      "barrier": 38,
      "error": 1,
      "type": "addition"
    },
    {
      "product": "C=CC(CCl)C(=O)CC(F)(F)F",
      "barrier": 44,
      "error": 1
    },
    {
      "product": "C=CCCO/C(Cl)=C\\C(F)(F)F",
      "barrier": 46,
      "error": 1,
      "type": "addition"
    },
    {
      "product": "C=C=CCC(O)(Cl)CC(F)(F)F",
      "barrier": 48,
      "error": 1,
      "type": "addition"
    }
  ]
}

* * *

{
  "reactant": "C=CC=C.CS(=O)(=O)CC(=O)Cl",
  "reactions_kcal_mol": [
    {
      "product": "C=CC1C[O+]=S(C)(=O)CC1=O.[Cl-]",
      "barrier": 55,
      "error": 1
    },
    {
      "product": "C=CC(C)OS(=C)(=O)CC(=O)Cl",
      "barrier": 62,
      "error": 1,
      "type": "addition"
    },
    {
      "product": "C=CCCOS(=C)(=O)CC(=O)Cl",
      "barrier": 67,
      "error": 1,
      "type": "addition"
    },
    {
      "product": "C=CCCCS(=O)(=O)CC(=O)Cl",
      "barrier": 83,
      "error": 1,
      "type": "addition"
    }
  ]
}

* * *

{
  "reactant": "C=CC=C.NCCC(=O)Cl",
  "reactions_kcal_mol": [
    {
      "product": "NCCC1(Cl)CC=CCO1",
      "barrier": 32,
      "error": 1,
      "type": "[4+2] cycloaddition"
    },
    {
      "product": "C=CC(C)O/C(Cl)=C\\CN",
      "barrier": 45,
      "error": 1,
      "type": "addition"
    },
    {
      "product": "C=C=CCC(O)(Cl)CCN",
      "barrier": 46,
      "error": 1,
      "type": "addition"
    },
    {
      "product": "C=CCCO/C(Cl)=C/CN",
      "barrier": 49,
      "error": 1,
      "type": "addition"
    },
    {
      "product": "C/C=C\\CC(CN)C(=O)Cl",
      "barrier": 50,
      "error": 2,
      "type": "addition"
    },
    {
      "product": "C=CC(C)NCCC(=O)Cl",
      "barrier": 58,
      "error": 1,
      "type": "addition"
    },
    {
      "product": "C/C=C/CNCCC(=O)Cl",
      "barrier": 65,
      "error": 1,
      "type": "addition"
    }
  ]
}

* * *

{
  "reactant": "C=CC=C.O=CCC(=O)Cl",
  "reactions_kcal_mol": [
    {
      "product": "O=C(Cl)CC1CC=CCO1",
      "barrier": 23,
      "error": 1,
      "type": "[4+2] cycloaddition"
    },
    {
      "product": "C=CC(Cl)CC(=O)CC=O",
      "barrier": 34,
      "error": 1
    },
    {
      "product": "C/C=C\\CC(=O)CC(=O)Cl",
      "barrier": 37,
      "error": 1,
      "type": "addition"
    },
    {
      "product": "C=CCCO/C=C/C(=O)Cl",
      "barrier": 38,
      "error": 1,
      "type": "addition"
    },
    {
      "product": "C=CCCO/C(Cl)=C\\C=O",
      "barrier": 41,
      "error": 1,
      "type": "addition"
    },
    {
      "product": "C=C=CCC(O)(Cl)CC=O",
      "barrier": 43,
      "error": 1,
      "type": "addition"
    }
  ]
}